Calculated start, saddle point and product (electronic energies, gas phase; ±0.5 kcal/mol)

CNP(=[NH2+])=C(C)[O-] → CNP1NC1(C)O

16
reactant, positions in Å
C -0.139 -1.052 2.209
N 0.266 -0.509 0.915
P -0.939 0.225 -0.023
N -1.023 1.848 0.432
C 0.174 0.458 -1.517
C 0.613 -0.778 -2.251
O 0.484 1.574 -1.884
H 0.646 -1.696 2.599
H -1.036 -1.653 2.070
H -0.357 -0.277 2.948
H 1.135 0.005 0.984
H -0.438 2.470 -0.115
H -1.954 2.216 0.534
H 1.467 -0.552 -2.884
H 0.840 -1.580 -1.551
H -0.219 -1.110 -2.875

16
transition state, 62.1 kcal/mol above the reactant
C 0.084 -0.595 2.369
N 0.583 -0.379 1.003
P 0.076 1.140 0.305
N -1.547 1.271 0.372
C 0.064 0.567 -1.428
C 0.392 -0.768 -1.961
O -0.363 1.418 -2.312
H 0.324 -1.610 2.682
H -0.996 -0.477 2.372
H 0.501 0.104 3.100
H 1.597 -0.414 1.019
H -0.670 2.210 -1.823
H -2.032 0.418 0.084
H 1.481 -0.861 -1.990
H 0.047 -1.511 -1.244
H -0.016 -0.923 -2.956

16
product, 23.4 kcal/mol relative to the reactant
C 0.405 -0.476 2.638
N 0.515 -0.188 1.217
P -0.357 1.066 0.520
N -1.598 0.487 -0.606
C -0.330 0.672 -1.268
C 0.401 -0.515 -1.834
O -0.324 1.689 -2.229
H -0.243 -1.330 2.844
H -0.015 0.393 3.141
H 1.387 -0.669 3.068
H 0.939 -0.910 0.662
H -1.058 2.271 -2.016
H -1.931 -0.470 -0.564
H 1.454 -0.284 -1.987
H 0.312 -1.388 -1.191
H -0.038 -0.758 -2.802

Bond lengths, start to saddle to product (Å; atoms in order): N4–H12 1.01, 2.54, 2.34; N4–C5 2.68, 2.52, 1.44; O7–H12 2.19, 0.98, 0.96


CC(Cl)CN → CC(N)CCl

13
reactant, positions in Å
C -0.468 1.457 -0.129
C 0.624 0.459 -0.442
Cl 2.219 1.170 -0.016
C 0.479 -0.849 0.316
N -0.764 -1.507 -0.079
H -0.497 1.670 0.939
H -1.430 1.051 -0.441
H -0.301 2.390 -0.662
H 0.666 0.255 -1.508
H 1.311 -1.498 0.052
H 0.553 -0.641 1.389
H -0.726 -2.491 0.145
H -1.551 -1.126 0.427

13
transition state, 47.7 kcal/mol above the reactant
C -0.652 1.308 -0.217
C 0.167 0.084 -0.445
Cl 2.512 1.269 -0.540
C 0.664 -0.738 0.630
N -0.638 -1.283 0.130
H -1.024 1.344 0.808
H -1.489 1.355 -0.911
H 0.008 2.155 -0.378
H 0.512 -0.151 -1.437
H 1.513 -1.370 0.426
H 0.612 -0.345 1.634
H -0.613 -2.131 -0.411
H -1.458 -1.160 0.702

13
product, 0.0 kcal/mol relative to the reactant
C -0.708 1.198 -0.001
C -0.014 -0.103 -0.347
Cl 2.526 0.865 -0.021
C 1.259 -0.298 0.460
N -0.890 -1.222 0.001
H -1.006 1.191 1.047
H -1.601 1.329 -0.613
H -0.049 2.046 -0.176
H 0.260 -0.090 -1.408
H 1.671 -1.291 0.298
H 1.065 -0.158 1.519
H -0.572 -2.079 -0.432
H -1.827 -1.051 -0.337

Bond lengths, start to saddle to product (Å; atoms in order): C2–Cl3 1.80, 2.63, 2.74; C4–N5 1.46, 1.50, 2.38; C2–N5 2.43, 1.69, 1.46; Cl3–C4 2.69, 2.97, 1.79


CCC(C)(C)SCNO → C=NO.CCC(C)(C)S

24
reactant, positions in Å
C -1.012 2.118 -1.366
C 0.112 1.217 -0.863
C -0.309 -0.219 -0.527
C -0.852 -0.936 -1.761
C -1.339 -0.271 0.595
S 1.194 -1.191 -0.093
C 1.861 -0.379 1.408
N 1.941 -1.248 2.557
O 0.661 -1.781 2.853
H -0.618 3.111 -1.582
H -1.455 1.736 -2.284
H -1.803 2.234 -0.629
H 0.902 1.166 -1.615
H 0.555 1.674 0.024
H -1.040 -1.987 -1.542
H -0.147 -0.876 -2.591
H -1.793 -0.483 -2.071
H -1.626 -1.303 0.801
H -2.238 0.272 0.300
H -0.965 0.166 1.519
H 1.230 0.469 1.656
H 2.868 -0.030 1.194
H 2.536 -2.042 2.341
H 0.339 -2.137 2.007

24
transition state, 54.0 kcal/mol above the reactant
C -1.217 1.831 -1.733
C 0.069 1.189 -1.218
C -0.055 -0.267 -0.744
C -0.570 -1.167 -1.867
C -1.020 -0.356 0.440
S 1.621 -0.837 -0.270
C 2.100 -0.140 2.494
N 1.358 -1.189 2.605
O 0.223 -1.144 3.383
H -1.027 2.864 -2.023
H -1.607 1.312 -2.608
H -2.000 1.844 -0.974
H 0.829 1.215 -2.000
H 0.465 1.778 -0.388
H -0.568 -2.208 -1.546
H 0.076 -1.084 -2.740
H -1.589 -0.897 -2.155
H -1.054 -1.386 0.807
H -2.038 -0.079 0.156
H -0.702 0.324 1.237
H 1.878 0.725 3.101
H 2.970 -0.215 1.869
H 1.358 -1.809 1.758
H -0.499 -1.024 2.745

24
product, 3.3 kcal/mol relative to the reactant
C -1.018 1.566 -2.180
C 0.143 0.733 -1.646
C -0.263 -0.518 -0.858
C -1.002 -1.525 -1.735
C -1.095 -0.171 0.371
S 1.275 -1.384 -0.342
C 1.730 0.567 3.974
N 1.515 0.039 2.835
O 1.100 -1.281 2.962
H -0.633 2.386 -2.784
H -1.682 0.979 -2.811
H -1.611 2.000 -1.375
H 0.780 0.418 -2.475
H 0.762 1.358 -0.997
H -1.213 -2.436 -1.177
H -0.413 -1.787 -2.613
H -1.952 -1.108 -2.065
H -1.338 -1.072 0.933
H -2.030 0.306 0.073
H -0.553 0.506 1.031
H 1.604 0.017 4.899
H 2.053 1.596 3.972
H 1.826 -0.342 0.298
H 1.013 -1.568 2.040

Bond lengths, start to saddle to product (Å; atoms in order): S6–C7 1.83, 2.89, 4.76; N8–H23 1.02, 1.05, 2.58; S6–H23 2.91, 2.26, 1.34